Isomers, calculated energies in eV (gas phase, electronic energies; best shapes found; machine-learned potential, ±0.03 eV)

O=C(O)/C=C\C=C\CCl  0.00
O=C(O)CC1=CC1CCl  1.45
OC(O)=CC1=CC1CCl  2.18
O[C@H]1CC2=C(CCl)[C@@H]2O1  2.87

O=C1C=C2CCP=C2O1  0.00
O=C=C1CCP2C(=O)C12  1.87
O=C1C=C2CCP1C2=O  2.52
C=C1C=C([O-])[P+](=C)C1=O  2.80
O=C1C2=C=C(O)P1CC2  3.62

CC[C@]1(N)CCC[C@H](Cl)OC1  0.00
CCCC(Cl)OCC(=N)CC  0.45
CCC(N)(CO)CC/C=C/Cl  0.76
C=CCC(Cl)OC[C-]([NH3+])CC  3.22

CC/C=C(/Br)CC  0.00
CCC(=CBr)CC  0.00
CCC1(CBr)CC1  0.21